Partners for N#C/C=C/CC#N: lowest computed barriers found (gas phase, electronic energies; relative to separate molecules; closed-shell steps only; from a machine-learned potential, ±0.03 eV)

barrier and reaction energy in eV
phosphaethene → N#CCC1C=C=NPC1   1.01   -0.19
formonitrile oxide → N#C/C=C/Cc1ncno1   0.66   -2.31
formic acid → N#CCCC(C#N)OC=O   2.00   -0.45
nitrone → CN1C[C@@H](C#N)[C@H](CC#N)O1   0.22   -1.33
dimethylamine → CN(C)C(CC#N)CC#N   1.37   -0.90
hydrogen peroxide → N#CC/C=C/C(=N)OO   1.98   -0.66
silane → N#C/C=C/C/C=N/[SiH3]   2.26   -0.91
N,N-dimethylvinylamine → CN(C)CCC(C#N)/C=C\C#N   1.55   -0.85
methanol → COC(CC#N)CC#N   1.99   -0.76
ethanol → CCOC(=N)/C=C/CC#N   2.23   -0.60
trimethylphosphine → CP(C)CC(C#N)CCC#N   4.08   -1.01
cyclopentadiene → N#CC[C@@H]1[C@@H](C#N)[C@H]2C=C[C@@H]1C2   0.67   -1.27
hydrazoic acid → N#CC[C@@H]1N=NN[C@H]1C#N   0.90   -0.87
furan → N#CC[C@@H]1C=C=N[C@@H]2C=CO[C@H]12   1.69   +1.26